Computed reactions and their energies (electronic energies, gas phase; reactants and products apart; closed-shell steps only; machine-learned potential, ±0.6 kcal/mol)

Reactions of C=CC=O.CP(C)C

| product | reaction energy (kcal/mol) |
|---|---|
| CP(C)CC/C=C\O | -12 |
| CP(C)CCCC=O | -21 |
| C=CC(C)OP(C)C | -21 |

* * *

Reactions of CC(=O)O/C=C/C=O.CP(C)C

| product | reaction energy (kcal/mol) |
|---|---|
| CC(=O)OC(CC=O)CP(C)C | -22 |

* * *

Reactions of CP(C)C.N/C=C\C=O

| product | reaction energy (kcal/mol) |
|---|---|
| C.CP(C)C(=O)/C=C\N | -3 |

* * *

Reactions of CP(C)C.O=C/C=C/Cl

| product | reaction energy (kcal/mol) |
|---|---|
| CP(C)CC(Cl)/C=C\O | -15 |